[1,5] hydrogen shift: 6 computed examples (gas phase, no zero-point energy; closed-shell steps only; from a machine-learned potential, ±3 kJ/mol)

barrier in kJ/mol
C=C/N=C(\C)C(=O)OCC | C=C(/N=C\C)C(=O)OCC | 169
CC#C/C(O)=C\NC | C=C=C=C(O)CNC | 297
CC/C(O)=N/C(=O)CN | CCC(=O)/N=C(\O)CN | 20
Cc1cn[nH]c1S | Cc1c[nH]nc1S | 208
C=CN(C=C)CS | C=C/[N+](=C/C)C[S-] | 117
COC1=C=C(N)C(C)=N1 | C=C1N=C(OC)C=C1N | 308